Computed reactant, transition state and product (gas phase, no zero-point energy; from a machine-learned potential, ±0.7 kcal/mol)

CS(=O)c1ccccn1 → [CH2-][S+](O)c1ccccn1 ([1,3] hydrogen shift)

Start (Å)
C -0.004 -0.063 2.191
C -1.384 -0.051 2.045
C -1.926 0.259 0.801
N -1.182 0.553 -0.268
C 0.136 0.530 -0.097
C 0.789 0.241 1.090
S 1.125 0.979 -1.533
C 0.657 -0.454 -2.513
O 2.541 0.796 -1.137
H 0.447 -0.299 3.144
H -2.036 -0.274 2.876
H -2.998 0.278 0.655
H 1.869 0.257 1.120
H -0.422 -0.450 -2.642
H 0.994 -1.347 -1.990
H 1.164 -0.356 -3.468

Saddle point (Å), 51.8 kcal/mol above the start
C -0.177 -0.107 2.112
C -1.533 0.157 1.984
C -2.015 0.617 0.763
N -1.236 0.814 -0.302
C 0.054 0.541 -0.152
C 0.653 0.090 1.014
S 1.031 0.832 -1.621
C 0.831 -0.689 -2.464
O 2.498 0.416 -1.196
H 0.232 -0.458 3.048
H -2.211 0.018 2.814
H -3.066 0.837 0.630
H 1.717 -0.086 1.042
H -0.018 -1.265 -2.110
H 2.212 -0.596 -1.750
H 0.799 -0.526 -3.539

Product (Å), +32.7 kcal/mol from the start
C -0.275 -0.221 2.070
C -1.554 0.312 1.982
C -1.953 0.880 0.779
N -1.175 0.927 -0.303
C 0.043 0.409 -0.195
C 0.558 -0.168 0.959
S 0.943 0.500 -1.744
C 0.412 -0.781 -2.563
O 2.463 0.315 -0.891
H 0.074 -0.668 2.989
H -2.228 0.294 2.825
H -2.939 1.315 0.671
H 1.566 -0.548 0.977
H 0.161 -1.712 -2.081
H 3.130 0.466 -1.569
H 0.544 -0.726 -3.632

Bond lengths, start to saddle to product (Å; atoms in order): C8–H15 1.09, 1.56, 3.15; O9–H15 2.78, 1.19, 0.96


FC(F)c1ncccc1S → F.F/C=C1/N=CC=CC1=S (loss of hydrogen fluoride)

Start (Å)
C -0.065 -0.176 1.753
C -1.116 -1.061 1.588
C -1.551 -1.351 0.301
N -0.996 -0.810 -0.781
C 0.014 0.047 -0.620
C 0.528 0.408 0.632
C 0.536 0.586 -1.922
F 1.856 0.287 -2.083
F 0.445 1.944 -1.966
S 1.839 1.536 0.941
H 0.299 0.069 2.741
H -1.588 -1.523 2.442
H -2.369 -2.036 0.128
H -0.021 0.169 -2.756
H 2.169 1.791 -0.326

Saddle point (Å), 47.6 kcal/mol above the start
C -0.174 -0.081 1.796
C -1.151 -1.020 1.595
C -1.495 -1.420 0.281
N -0.968 -0.868 -0.786
C -0.071 0.132 -0.579
C 0.478 0.495 0.675
C 0.278 0.784 -1.786
F 2.188 0.598 -1.842
F 0.345 2.078 -1.860
S 1.906 1.413 0.804
H 0.153 0.193 2.788
H -1.636 -1.495 2.436
H -2.220 -2.206 0.118
H 0.071 0.296 -2.730
H 2.278 0.979 -0.838

Product (Å), +29.6 kcal/mol from the start
C -0.257 -0.105 1.799
C -1.173 -1.085 1.628
C -1.554 -1.483 0.295
N -1.129 -0.901 -0.776
C -0.228 0.156 -0.630
C 0.363 0.518 0.654
C -0.055 0.825 -1.801
F 3.224 0.652 -1.734
F 0.655 1.918 -1.924
S 1.672 1.505 0.874
H 0.084 0.201 2.778
H -1.612 -1.592 2.475
H -2.248 -2.303 0.162
H -0.552 0.506 -2.706
H 2.789 1.068 -1.022

Bond lengths, start to saddle to product (Å; atoms in order): C7–F8 1.36, 1.92, 3.28; S10–H15 1.33, 1.74, 2.24; F8–H15 2.33, 1.08, 0.93


FC(F)(F)c1ncccc1CCl → F.FC(F)=c1nccc/c1=C\Cl (loss of hydrogen fluoride)

Start (Å)
C -1.366 -0.490 0.798
C -1.474 0.534 1.730
C -0.529 1.546 1.720
N 0.482 1.582 0.851
C 0.573 0.596 -0.032
C -0.321 -0.482 -0.116
C 1.739 0.712 -0.996
F 2.475 -0.413 -0.993
F 2.543 1.717 -0.714
F 1.304 0.880 -2.257
C -0.123 -1.571 -1.141
Cl -1.487 -2.707 -1.254
H -2.090 -1.291 0.773
H -2.280 0.544 2.448
H -0.576 2.363 2.428
H 0.010 -1.153 -2.133
H 0.752 -2.167 -0.899

Saddle point (Å), 78.8 kcal/mol above the start
C -1.361 -0.496 0.845
C -1.496 0.566 1.692
C -0.511 1.588 1.715
N 0.559 1.556 0.966
C 0.733 0.455 0.184
C -0.202 -0.610 0.030
C 1.828 0.539 -0.691
F 2.510 -0.476 -1.077
F 2.421 1.636 -0.927
F 0.706 0.386 -2.471
C -0.075 -1.531 -1.052
Cl -1.416 -2.633 -1.321
H -2.117 -1.264 0.777
H -2.360 0.649 2.335
H -0.630 2.448 2.358
H 0.178 -0.546 -2.000
H 0.861 -2.066 -1.150

Product (Å), +45.9 kcal/mol from the start
C -1.349 -0.441 0.752
C -1.521 0.639 1.536
C -0.455 1.613 1.658
N 0.676 1.525 1.052
C 0.899 0.424 0.222
C -0.106 -0.642 0.029
C 2.107 0.445 -0.382
F 2.536 -0.478 -1.207
F 2.999 1.377 -0.227
F -0.448 0.445 -2.996
C 0.081 -1.742 -0.748
Cl -1.115 -2.967 -0.934
H -2.125 -1.182 0.646
H -2.441 0.792 2.079
H -0.598 2.478 2.295
H -0.498 -0.130 -2.277
H 0.987 -1.959 -1.285

Bond lengths, start to saddle to product (Å; atoms in order): C7–F10 1.34, 2.11, 3.66; C11–H16 1.09, 1.39, 2.29; F10–H16 2.41, 1.17, 0.92